Calculated barriers for different R in [R]C=CO with hydrogen sulfide (addition) (electronic energies, gas phase; relative to separate molecules; lowest routes found; ±1.8 kJ/mol)

R = methoxycarbonyl: COC(=O)/C=C\O.S → COC(=O)CC(O)S

| R | barrier relative to R = H (kJ/mol) | reaction energy (kJ/mol) |
|---|---|---|
| formyl | -34 | -72 |
| trimethylsilyl | -9 | -75 |
| H | 0 | -88 |
| acetyl | 2 | -37 |
| chloro | 15 | -76 |
| benzyl | 17 | -83 |
| fluoro | 23 | -85 |
| cyano | 29 | -63 |
| methoxycarbonyl | 33 | -37 |
(R = H: 170 kJ/mol)